Computed reactions and their energies (gas phase, electronic energies; reactants and products apart; closed-shell steps only; ±0.6 kcal/mol)

Start: OC1(F)CCC=N1
1. F.O=C1CCC=N1; energy change 7.6 kcal/mol
2. N=CCCC(=O)F; energy change 1.7 kcal/mol
3. F.OC1=NC=CC1; energy change 13.8 kcal/mol
4. F.OC1=CCC=N1; energy change 19.1 kcal/mol
5. FC1=NC=CC1.O; energy change 21.9 kcal/mol
6. OC1CCC(F)=N1; energy change 5.1 kcal/mol
7. CC/C=N\C(=O)F; energy change 3.7 kcal/mol

Start: C=C=C([C@H](C)N)[C@@H](F)CC
1. CC#CC(F)CC.CC=N; energy change 19.0 kcal/mol
2. C=CN.CC#CC(F)CC; energy change 22.0 kcal/mol
3. C[C@H](N)C1=CC[C@H](C)[C@@H]1F; energy change -29.4 kcal/mol

Start: N#CC1=C(Cl)C(CN)C1
1. C=C(C#N)/C(Cl)=C/CN; energy change -6.0 kcal/mol
2. C=N.N#CC1CC=C1Cl; energy change 26.8 kcal/mol
3. N#C[C@@H]1C[C@H]2CN[C@]21Cl; energy change 7.0 kcal/mol
4. N=C=C1C[C@@H]2[C@@H](N)[C@]12Cl; energy change 37.5 kcal/mol

Start: C=N[C@@H]1CN[C@@H](S)C1
1. C=N[C@@H]1C[NH2+][C@@H]([S-])C1; energy change 15.6 kcal/mol
2. C=N[C@H]1[CH-][C@H](S)[NH2+]C1; energy change 62.5 kcal/mol
3. C=NC(S)C/C=N/C; energy change 11.8 kcal/mol

Start: C=C(O)C(=C)Br.CC(C=N)NN
1. C[C@@H](NN)[C@@H]1CC(Br)=C(O)CN1; energy change -35.1 kcal/mol
2. C=C(O)[C@@H](Br)CNN[C@H](C)C=N; energy change -18.5 kcal/mol
3. C/C(Br)=C(/O)CCC(C=N)NN; energy change -29.6 kcal/mol

Start: C=NNS[C@@](F)(Cl)[C@@H](C)C=S
1. C=NNS/C(F)=C(\C)C=S.Cl; energy change 9.1 kcal/mol
2. C=NNS/C(Cl)=C(/C)C=S.F; energy change 5.4 kcal/mol
3. C=NNSC(F)(Cl)/C(C)=C/S; energy change -1.4 kcal/mol
4. [CH]NNS[C@@](F)(Cl)[C@@H](C)C=S; energy change 41.4 kcal/mol
5. F[C@@]1(Cl)SNNCC[C@H]1C=S; energy change -9.8 kcal/mol